Calculated reactions, lowest barriers found (electronic energies, gas phase; relative to separate molecules; from a machine-learned potential, ±0.6 kcal/mol)

product, barrier, reaction energy (kcal/mol)

C=C/C=C/C(C)=O.Cl
C/C=C\C(Cl)C(C)=O	30.9	-11.1  (addition)
CC(=O)C/C=C\CCl	31.8	-11.0  (addition)
C=CC(Cl)CC(C)=O	38.4	-12.2  (addition)
CC(=O)/C=C/C(C)Cl	39.0	-15.9  (addition)
C/C=C/C(Cl)C(C)=O	42.1	-12.1  (addition)
C=CCC(Cl)C(C)=O	46.8	-10.7  (addition)
CC(=O)/C=C/CCCl	47.2	-14.5  (addition)